Computed reactant, transition state and product (gas phase, electronic energies; ±3 kJ/mol)

CCC[C@H](C)[C@@](C)(O)C#N → C#N.CCCC(C)C(C)=O (loss of hydrogen cyanide)

Reactant (Å):
C -0.22 -1.22 2.92
C 0.17 -1.12 1.45
C 0.23 0.34 1.00
C 0.79 0.62 -0.39
C 0.86 2.13 -0.61
C 0.02 -0.06 -1.55
C -1.49 0.17 -1.49
O 0.56 0.47 -2.75
C 0.29 -1.52 -1.55
N 0.48 -2.65 -1.63
H -0.28 -2.26 3.24
H 0.51 -0.71 3.55
H -1.19 -0.76 3.10
H 1.13 -1.59 1.29
H -0.55 -1.68 0.86
H -0.77 0.79 1.08
H 0.86 0.89 1.70
H 1.81 0.23 -0.45
H -0.14 2.58 -0.55
H 1.46 2.58 0.18
H 1.30 2.39 -1.57
H -1.92 -0.28 -0.60
H -1.96 -0.27 -2.37
H -1.69 1.24 -1.49
H 0.20 -0.02 -3.49

Transition state (Å), 258 kJ/mol above it:
C -0.22 -1.24 2.79
C 0.34 -1.02 1.40
C 0.29 0.45 1.00
C 0.84 0.75 -0.39
C 1.01 2.27 -0.59
C -0.02 0.29 -1.52
C -1.49 0.22 -1.39
O 0.57 0.32 -2.66
C -0.25 -2.17 -2.04
N -0.40 -3.08 -1.32
H -0.17 -2.29 3.07
H 0.32 -0.67 3.54
H -1.27 -0.94 2.84
H 1.38 -1.36 1.36
H -0.18 -1.64 0.68
H -0.73 0.83 1.09
H 0.88 1.03 1.71
H 1.81 0.27 -0.53
H 0.06 2.79 -0.47
H 1.70 2.64 0.16
H 1.42 2.50 -1.58
H -1.77 -0.47 -0.60
H -1.96 -0.08 -2.32
H -1.80 1.23 -1.11
H 0.09 -0.32 -3.23

Product (Å), at 23 kJ/mol:
C 0.02 -1.27 2.76
C 0.52 -0.89 1.38
C 0.43 0.61 1.12
C 0.91 1.02 -0.27
C 0.90 2.54 -0.44
C 0.09 0.37 -1.36
C -1.41 0.50 -1.29
O 0.62 -0.25 -2.26
C -0.81 -2.88 -2.83
N -1.45 -3.84 -2.71
H 0.10 -2.34 2.94
H 0.59 -0.76 3.54
H -1.03 -0.98 2.88
H 1.56 -1.21 1.26
H -0.04 -1.44 0.62
H -0.60 0.95 1.27
H 1.04 1.14 1.86
H 1.93 0.66 -0.42
H -0.10 2.95 -0.27
H 1.56 3.00 0.29
H 1.23 2.84 -1.43
H -1.80 -0.24 -0.59
H -1.84 0.31 -2.27
H -1.72 1.48 -0.93
H -0.24 -1.98 -2.92

Bond lengths, start to saddle to product (Å; atoms in order): C6-C9 1.48, 2.52, 3.69; O8-H25 0.96, 0.98, 2.04; C9-H25 2.45, 2.22, 1.07


[N-]=[N+]=CCc1ccccc1 → C=Cc1ccccc1.N#N (loss of nitrogen)

Reactant (Å):
C -1.14 1.75 -1.54
N 0.11 2.08 -1.68
N 1.21 2.36 -1.77
C -1.49 0.36 -1.07
C -0.47 -0.24 -0.13
C 0.16 -1.44 -0.44
C 1.09 -1.99 0.44
C 1.40 -1.35 1.63
C 0.78 -0.14 1.93
C -0.15 0.41 1.06
H -1.86 2.47 -1.87
H -1.63 -0.32 -1.92
H -2.45 0.42 -0.57
H -0.08 -1.95 -1.36
H 1.57 -2.93 0.19
H 2.12 -1.77 2.31
H 1.02 0.38 2.86
H -0.62 1.36 1.29

Transition state (Å), 127 kJ/mol above it:
C -1.36 1.89 -1.19
N 0.43 2.00 -2.16
N 1.49 2.26 -2.24
C -1.48 0.42 -1.01
C -0.50 -0.20 -0.05
C 0.12 -1.41 -0.37
C 1.04 -1.98 0.50
C 1.37 -1.35 1.69
C 0.76 -0.14 2.01
C -0.17 0.44 1.15
H -1.91 2.16 -2.11
H -1.57 -0.19 -1.91
H -2.49 0.43 -0.56
H -0.13 -1.90 -1.30
H 1.52 -2.92 0.24
H 2.09 -1.78 2.36
H 1.01 0.37 2.94
H -0.63 1.39 1.38

Product (Å), at -215 kJ/mol:
C -2.49 1.43 -0.91
N 2.33 1.09 -1.64
N 2.89 1.26 -0.71
C -1.66 0.41 -1.17
C -0.62 -0.12 -0.27
C 0.04 -1.30 -0.63
C 1.02 -1.85 0.18
C 1.37 -1.22 1.37
C 0.72 -0.04 1.74
C -0.26 0.50 0.93
H -3.22 1.74 -1.64
H -1.75 -0.10 -2.12
H -2.46 1.97 0.02
H -0.23 -1.79 -1.56
H 1.52 -2.76 -0.11
H 2.14 -1.63 2.01
H 0.99 0.46 2.66
H -0.75 1.43 1.22

Changing bonds at start, saddle and product (Å; atoms numbered as listed): C1-N2 1.30, 2.04, 4.88; C4-H13 1.09, 1.11, 2.12; C1-H13 2.10, 1.95, 1.08


C=C[O-].CC#CC=[N+]=[N-] → C=CO.CC#C[C-]=[N+]=[N-] (hydrogen transfer between molecules)

Reactant (Å):
C 0.49 -0.88 -0.97
N 0.63 -1.59 -2.05
N 0.74 -2.26 -2.97
C 0.71 0.51 -1.07
C 0.88 1.71 -1.10
C 1.12 3.15 -1.12
H 0.22 -1.45 -0.03
H 0.56 3.63 -1.93
H 2.17 3.38 -1.26
H 0.80 3.60 -0.18
C -1.76 -0.91 2.10
C -1.13 -2.12 1.99
O -0.11 -2.43 1.27
H -2.62 -0.82 2.75
H -1.43 -0.04 1.55
H -1.56 -2.93 2.60

Transition state (Å), 6 kJ/mol above it:
C 0.49 -0.94 -0.98
N 0.55 -1.57 -2.10
N 0.57 -2.23 -3.05
C 0.73 0.45 -0.99
C 0.92 1.65 -0.90
C 1.16 3.08 -0.78
H 0.20 -1.64 0.09
H 0.62 3.64 -1.54
H 2.22 3.33 -0.88
H 0.82 3.45 0.19
C -1.82 -0.85 1.69
C -1.08 -1.98 1.82
O -0.04 -2.37 1.12
H -2.65 -0.69 2.36
H -1.60 -0.10 0.94
H -1.37 -2.67 2.61

Product (Å), at -8 kJ/mol:
C 0.51 -1.02 -1.20
N 0.73 -1.64 -2.30
N 0.91 -2.33 -3.21
C 0.57 0.38 -1.16
C 0.59 1.59 -1.00
C 0.61 3.04 -0.81
H 0.12 -1.99 0.24
H 0.01 3.55 -1.56
H 1.62 3.44 -0.87
H 0.21 3.31 0.17
C -1.24 -0.61 1.86
C -0.86 -1.89 1.92
O -0.11 -2.57 1.05
H -1.86 -0.22 2.65
H -0.96 0.04 1.04
H -1.16 -2.51 2.76

Changing bonds at start, saddle and product (Å; atoms numbered as listed): C1-H7 1.13, 1.31, 1.78; H7-O13 1.66, 1.28, 1.02